Lowest calculated barriers found (gas phase, no zero-point energy; reactants and products apart)

Reactions of NCC1=CCCCO1

| product | barrier (kJ/mol) | reaction energy (kJ/mol) | kind |
|---|---|---|---|
| C=C.C=CC(=O)CN | 227 ± 2 | 120 ± 2 | retro-[4+2] cycloaddition |
| C=CCCC(=O)CN | 297 ± 2 | 12 ± 2 |  |
| C1CCC2(CN2)OC1 | 314 ± 2 | 51 ± 2 |  |
| C=CC/C=C(\O)CN | 343 ± 2 | 48 ± 2 |  |
| NC=C=CCCCO | 362 ± 2 | 125 ± 2 |  |
| NC/C=C/CCC=O | 427 ± 2 | 39 ± 2 |  |

---

Reactions of COC1C2=C1C2.OCN1CC1O

| product | barrier (kJ/mol) | reaction energy (kJ/mol) | kind |
|---|---|---|---|
| CO[C@H]1[C@@H]2C[C@@]21O[C@H]1CN1CO | 112 ± 4 | -247 ± 4 | addition |

---

Reactions of CC/C(S)=C/C(C)(C)C(O)O

| product | barrier (kJ/mol) | reaction energy (kJ/mol) | kind |
|---|---|---|---|
| CCC(S)C=C(C)C.O=CO | 184 ± 3 | 5 ± 3 | loss of formic acid |
| CC[C@]1(S)CC(C)(C)[C@H](O)O1 | 277 ± 3 | -53 ± 3 |  |
| CC.CC(C)(C=C=S)C(O)O | 309 ± 3 | 94 ± 3 | loss of ethane |
| CC[C@H](S)[C@@H]1O[C@@H](O)C1(C)C | 315 ± 4 | 22 ± 3 |  |
| CC/C(S)=C/C(C)C.O=CO | 342 ± 3 | 1 ± 3 | loss of formic acid |

---

Reactions of CC(N)C12C[B-]13C[N+]32N

| product | barrier (kJ/mol) | reaction energy (kJ/mol) | kind |
|---|---|---|---|
| C=BC/C(=N\N)C(C)N | 49 ± 3 | -147 ± 3 |  |
| CC(N)C1=NCB(N)C1 | 195 ± 9 | -507 ± 3 |  |

---

Reactions of BrCC1=NC1.CC=C(O)O

| product | barrier (kJ/mol) | reaction energy (kJ/mol) | kind |
|---|---|---|---|
| C[C@H](C(=O)O)N1C[C@H]1CBr | 105 ± 3 | -214 ± 3 | addition |

---

Reactions of N/C(Br)=N/C(F)=S

| product | barrier (kJ/mol) | reaction energy (kJ/mol) | kind |
|---|---|---|---|
| NC1(Br)N=C(F)S1 | 76 ± 2 | 69 ± 2 | ring closure (ring of 4) |
| NC(F)(Br)N=C=S | 150 ± 2 | -5 ± 2 | [1,3] shift of a group |
| Br.N=C=NC(F)=S | 177 ± 2 | 98 ± 2 | loss of hydrogen bromide |
| N=C(Br)NC(F)=S | 187 ± 2 | 3 ± 2 | [1,3] hydrogen shift |